Computed reactions and their energies (gas phase, electronic energies; reactants and products apart)

Start: C=C1CCC(Br)(C(=C)O)C1
→ Br.C=C1C=C(C(=C)O)CC1: reaction energy +11.5 ± 0.7 kcal/mol
→ C=C1CCC(Br)(C(C)=O)C1: reaction energy -11.0 ± 0.7 kcal/mol
→ C=C1C[C@]2(Br)C[C@H]1[C@]2(C)O: reaction energy +8.3 ± 0.7 kcal/mol
→ C=C(C)C/C=C(/Br)C(=C)O: reaction energy +18.1 ± 0.7 kcal/mol
→ C=C1CCC(Br)C1.C=C=O: reaction energy +17.2 ± 0.7 kcal/mol

* * *

Start: C1=NSCN1.CC=C=S
→ C/C=C(\[S-])[NH+]1C=NSC1: reaction energy +4.2 ± 0.6 kcal/mol
→ C/C=C1/SS2=NC1NC2: reaction energy -6.0 ± 0.6 kcal/mol
→ CC(C=S)N1C=NCS1: reaction energy -14.8 ± 0.6 kcal/mol

* * *

Start: S=C1COC1=S.S=CN1CSS1
→ S=C(SC1=C(S)OC1)N1CSS1: reaction energy -10.6 ± 0.9 kcal/mol

* * *

Start: F[C@]12C[C@H]1P2
→ C=C(F)C=P: reaction energy -24.7 ± 0.3 kcal/mol
→ C=CC(F)=P: reaction energy -22.7 ± 0.3 kcal/mol
→ FC1=PCC1: reaction energy -26.7 ± 0.3 kcal/mol
→ FC1CC1=P: reaction energy -1.6 ± 0.3 kcal/mol